Calculated start, saddle point and product (gas phase, no zero-point energy; ±2 kJ/mol)

CCC(CN)SS → C/C=C\CN.SS

Reactant (Å):
C 2.16 0.03 -0.80
C 0.76 0.01 -1.41
C -0.38 -0.16 -0.40
C -0.35 0.90 0.70
N -1.69 1.19 1.19
S -0.23 -1.89 0.19
S -1.75 -2.18 1.52
H 2.28 0.86 -0.11
H 2.37 -0.89 -0.26
H 2.91 0.14 -1.58
H 0.70 -0.78 -2.16
H 0.58 0.95 -1.94
H -1.33 -0.09 -0.92
H 0.04 1.82 0.26
H 0.36 0.59 1.48
H -2.05 0.39 1.70
H -1.66 1.96 1.84
H -2.74 -2.46 0.66

Transition state (Å), 231 kJ/mol above it:
C 2.05 0.12 -0.88
C 0.59 0.09 -1.28
C -0.39 0.77 -0.53
C -0.17 1.33 0.83
N -1.43 1.40 1.55
S -0.91 -1.72 0.01
S -1.56 -3.48 0.84
H 2.46 1.13 -0.99
H 2.18 -0.19 0.15
H 2.63 -0.55 -1.51
H 0.26 -1.17 -1.02
H 0.40 0.07 -2.35
H -1.35 0.98 -0.98
H 0.20 2.36 0.71
H 0.61 0.77 1.34
H -1.77 0.46 1.70
H -1.30 1.83 2.45
H -2.49 -3.81 -0.07

Product (Å), at 85 kJ/mol:
C 1.87 0.05 -1.01
C 0.53 0.60 -1.37
C -0.31 1.28 -0.57
C -0.10 1.64 0.87
N -1.31 1.35 1.63
S -1.35 -1.94 0.01
S -1.47 -3.86 0.75
H 2.66 0.59 -1.55
H 2.09 0.12 0.05
H 1.95 -1.00 -1.31
H -0.02 -1.90 -0.19
H 0.21 0.44 -2.39
H -1.25 1.62 -0.98
H 0.07 2.72 0.93
H 0.80 1.16 1.26
H -1.47 0.35 1.65
H -1.22 1.66 2.59
H -1.70 -4.49 -0.41

Changing bonds at start, saddle and product (Å; atoms numbered as listed): C2-H11 1.09, 1.32, 2.82; C3-S6 1.83, 2.60, 3.44; S6-H11 2.76, 1.66, 1.34